Loss of hydrogen sulfide, calculated reaction energy and barrier (electronic energies, gas phase; products apart; closed-shell steps only; machine-learned potential)

(reaction energy, barrier; eV)
O[C@@H](S)C1=CC[C@@H]1CCl → O=CC1=CCC1CCl.S: 0.41 ± 0.03, 1.88 ± 0.03
C/C=C\OC(=O)C(C)(N)S → C=C(N)C(=O)O/C=C\C.S: 0.69 ± 0.03, 2.07 ± 0.03
C[C@@H]1[C@H](F)[C@H]1[C@H](O)S → C[C@H]1/C(=C/O)[C@H]1F.S: 1.32 ± 0.02, 3.02 ± 0.03
CC(CN)C(=O)S → CC1CNC1=O.S: 0.63 ± 0.02, 1.98 ± 0.02
CS[C@@H](S)[C@@H](C)CO → CS/C=C(\C)CO.S: 0.77 ± 0.02, 2.59 ± 0.02
C[SiH2][C@@H](C)[C@@](C)(O)S → C[SiH2]C(C)C(C)=O.S: 0.22 ± 0.02, 1.74 ± 0.02
CC[C@@](O)(S)[C@H](O)CO → CCC(=O)C(O)CO.S: 0.19 ± 0.03, 1.94 ± 0.03
C/C=C\OC(=O)C(C)(N)S → C/C=C\OC(=O)C(C)=N.S: 0.65 ± 0.03, 1.92 ± 0.09
C/C(S)=C/COC(C)(C)N → C=C=CCOC(C)(C)N.S: 1.60 ± 0.03, 3.82 ± 0.03
C=CC(C)(C)C(C)CS → C=CC(C)(C)C(=C)C.S: 0.81 ± 0.03, 3.22 ± 0.03
C=CCC(S)(Cl)SNC → C=C/C=C(\Cl)SNC.S: 0.66 ± 0.03, 2.63 ± 0.03
CC=C=CNCS → C=NC=C=CC.S: 0.85 ± 0.02, 2.00 ± 0.02